Calculated reaction path (electronic energies, gas phase; ±2 kJ/mol)

C=C=C(Br)C#N → [C-]#[N+]C(Br)=C=C ([1,2] shift of a group)

Start (Å)
C -0.030 0.539 1.615
C 0.026 -0.024 0.440
C 0.082 -0.592 -0.735
Br 0.221 -2.475 -0.911
C 0.050 0.142 -1.957
N 0.025 0.725 -2.957
H -0.982 0.711 2.100
H 0.873 0.846 2.124

Saddle point (Å), 250 kJ/mol above the start
C 0.227 0.702 1.448
C 0.091 0.041 0.333
C -0.097 -0.634 -0.772
Br 0.357 -2.453 -0.905
C -0.994 -0.083 -2.003
N 0.112 0.333 -2.225
H -0.590 0.769 2.153
H 1.159 1.196 1.689

Product (Å), 103 kJ/mol from the start
C 0.546 0.733 1.452
C 0.246 0.069 0.371
C -0.049 -0.623 -0.698
Br 0.668 -2.347 -0.986
C -1.598 0.171 -2.556
N -0.884 -0.167 -1.687
H -0.062 0.640 2.342
H 1.399 1.395 1.480

Changing bonds at start, saddle and product (Å; atoms numbered as listed): C3–C5 1.43, 1.62, 2.55; C3–N6 2.58, 1.76, 1.37


O=[N+]([O-])NC(=S)NBr → N=[N+]([O-])O.S=C=NBr

Start (Å)
N 0.755 0.044 -0.484
C 0.068 0.760 0.508
S 0.739 2.173 1.002
N -1.057 0.193 0.956
N 0.385 -1.090 -1.168
O 1.140 -1.421 -2.058
O -0.639 -1.673 -0.832
Br -2.095 0.991 2.225
H 1.585 0.472 -0.866
H -1.389 -0.673 0.552

Saddle point (Å), 130 kJ/mol above the start
N 0.806 0.007 -0.526
C -0.081 1.058 0.832
S 0.773 2.362 1.112
N -1.067 0.277 1.007
N 0.429 -1.044 -1.157
O 0.987 -1.574 -2.084
O -0.707 -1.599 -0.717
Br -2.283 0.888 2.278
H 1.657 0.380 -0.940
H -1.024 -0.975 0.029

Product (Å), 72 kJ/mol from the start
N 1.117 -0.208 -0.911
C -0.324 1.598 1.399
S 0.719 2.743 1.456
N -1.085 0.641 1.272
N 0.475 -1.218 -1.324
O 0.731 -2.012 -2.206
O -0.705 -1.449 -0.666
Br -2.626 0.582 2.320
H 1.952 -0.178 -1.494
H -0.763 -0.721 -0.012

Bond lengths, start to saddle to product (Å; atoms in order): N1–C2 1.40, 1.93, 3.27; N4–H10 1.01, 1.59, 1.90; O7–H10 1.87, 1.02, 0.98